Calculated barriers for different R in [R]C1CN1 with phosphaethene (addition) (electronic energies, gas phase; relative to separate molecules; lowest routes found; from a machine-learned potential, ±2 kJ/mol)

R = methoxycarbonyl: C=P.COC(=O)C1CN1 → COC(=O)C1CN1PC

barrier, reaction energy (kJ/mol)
tert-butyl: 109, -141
isopropyl: 112, -135
cyanomethyl: 116, -137
difluoromethyl: 120, -133
methylthio: 121, -130
bromo: 121, -138
fluoro: 125, -137
cyano: 125, -134
hydroxy: 126, -132
trifluoromethoxy: 127, -130
methoxycarbonyl: 128, -122